Calculated reaction energies (gas phase, electronic energies; products apart; closed-shell steps only; machine-learned potential, ±3 kJ/mol)

Reactions of CC(=C/O)/C=C/C(N)=N/N
1. C/C(C=O)=C/C/C(N)=N/N; energy change -11 kJ/mol


Reactions of CCC(=O)C(=O)C1C=N1
1. CCC(=O)C(=O)CC#N; energy change -167 kJ/mol
2. [C-]#[N+]/C=C(\O)C(=O)CC; energy change -72 kJ/mol
3. [C-]#[N+]CC(=O)C(=O)CC; energy change -69 kJ/mol
4. CCC(=C=O)OC1C=N1; energy change +134 kJ/mol
5. CCC(=O)/C(O)=C1C=N/1; energy change +56 kJ/mol
6. C/C=C(\O)C(=O)C1C=N1; energy change +7 kJ/mol


Reactions of CB1CC[C@@H](C)[C@@H]1C
1. C=CC(C)CCBC; energy change +106 kJ/mol
2. CBCC/C(C)=C/C; energy change +95 kJ/mol
3. CB1CCC(C)CC1; energy change -23 kJ/mol
4. C=B[C@@H](C)[C@H](C)CC; energy change +163 kJ/mol
5. C=C(C)C(C)B(C)C; energy change +50 kJ/mol


Reactions of C[C@@H]1CS[C@@H](C)NO[C@H]1F
1. C/C=N\O[C@@H](F)[C@H](C)CS; energy change +5 kJ/mol
2. C/C=N/O[C@@H](F)[C@H](C)CS; energy change +2 kJ/mol
3. C=CNO[C@@H](F)[C@H](C)CS; energy change +65 kJ/mol
4. CC1=CONC(C)SC1.F; energy change +74 kJ/mol
5. CC(=N)SC[C@@H](C)[C@@H](O)F; energy change -174 kJ/mol
6. C=C(C)[C@H](F)ON[C@H](C)S; energy change +56 kJ/mol
7. CN[C@H]1O[C@@H](F)[C@H](C)CS1; energy change -125 kJ/mol